Lowest calculated barriers found (electronic energies, gas phase; products apart; closed-shell steps only)

product, reaction energy, barrier (kJ/mol)

From CN1[C@@H](S)[C@]1(C)N
C[NH+]1C([S-])C1(C)N	29 ± 2	120 ± 2
CNC(S)C(C)=N	-73 ± 2	227 ± 2
C/N=C(/C)N.C=S	5 ± 2	236 ± 2
CNC(C)(N)C=S	-49 ± 2	242 ± 2
From CCC/N=C(\C)OC
CCCN(C)C(C)=O	-71 ± 2	231 ± 2
C=C.C=NC(C)OC	167 ± 2	287 ± 2
C=C=NCCC.CO	155 ± 2	335 ± 2
C=NC(=C)OC.CC	136 ± 2	346 ± 2
From C=CC/C(=N\CCc1ccccc1)OC
COC1(/N=C\Cc2ccccc2)CCC1	64 ± 4	277 ± 9
From CO/C(Cl)=C1\OON1C
CO/C(Cl)=C(\[O-])[N+](C)=O	-243 ± 9	33 ± 9
From CO/C(CCF)=N\CN
CO/C(=C/CF)NCN	11 ± 3	242 ± 3
C=C/C(=N/CN)OC.F	56 ± 3	254 ± 3
C.N/C=N/C(=O)CCF	-87 ± 3	258 ± 3
CO.NCN=C=CCF	137 ± 3	299 ± 3
From CN1SCC1O
CNSCC=O	-28 ± 2	158 ± 2
C/N=C/O.C=S	28 ± 2	236 ± 2
C/N=C\O.C=S	43 ± 2	236 ± 2
CN1SC1CO	24 ± 2	284 ± 2
From NCCS[C@@](F)(Br)[C@H](Br)CS
Br.NCCS/C(F)=C(/Br)CS	75 ± 3	175 ± 3
Br.NCCSC(F)(Br)/C=C/S	75 ± 3	244 ± 3
F.NCCS/C(Br)=C(\Br)CS	41 ± 3	246 ± 3
C=CS[C@@](F)(Br)[C@H](Br)CS.N	66 ± 3	247 ± 3
FC(=S)C(Br)CS.NCCBr	48 ± 3	310 ± 3
NCCSC(F)(CS)C(Br)Br	13 ± 3	314 ± 3
C=C(Br)C(F)(Br)SCCN.S	98 ± 3	320 ± 3
From CO/C(CC(F)F)=N/CCCl
COC(/C=C\F)=N/CCCl.F	94 ± 3	294 ± 3
C=CCl.COC(=N)CC(F)F	84 ± 3	294 ± 3
C=C(/N=C/CCl)OC.FCF	144 ± 3	388 ± 3